Calculated reactions, lowest barriers found (electronic energies, gas phase; products apart; closed-shell steps only)

**C[SiH2]Cl**
1. C=[SiH2].Cl; reaction energy 77 ± 1 kcal/mol; activation energy 83 ± 1 kcal/mol  (loss of hydrogen chloride)
2. C=[SiH]Cl.[H][H]; reaction energy 61 ± 1 kcal/mol; activation energy 90 ± 1 kcal/mol  (loss of hydrogen)
3. [SiH3]CCl; reaction energy 43 ± 1 kcal/mol; activation energy 100 ± 1 kcal/mol

---

**C[SiH2]CO**
1. C[SiH](C)O; reaction energy -52 ± 1 kcal/mol; activation energy 61 ± 1 kcal/mol
2. C[SiH]1CO1.[H][H]; reaction energy 19 ± 1 kcal/mol; activation energy 62 ± 1 kcal/mol  (loss of hydrogen)
3. CC[SiH2]O; reaction energy -38 ± 1 kcal/mol; activation energy 66 ± 1 kcal/mol
4. C.C1O[SiH2]1; reaction energy 16 ± 1 kcal/mol; activation energy 67 ± 1 kcal/mol  (loss of methane)
5. C=[SiH]C.O; reaction energy 24 ± 1 kcal/mol; activation energy 70 ± 1 kcal/mol  (loss of water)
6. C/[SiH]=C\O.[H][H]; reaction energy 54 ± 1 kcal/mol; activation energy 84 ± 1 kcal/mol  (loss of hydrogen)
7. C=[SiH]CO.[H][H]; reaction energy 59 ± 1 kcal/mol; activation energy 93 ± 1 kcal/mol  (loss of hydrogen)

---

**CS(=O)(=O)C[SiH2]N**
1. CS(=O)([O-])=C[SiH2][NH3+]; reaction energy 30 ± 1 kcal/mol; activation energy 52 ± 1 kcal/mol  ([1,3] hydrogen shift)
2. C[SiH](N)OS(C)=O; reaction energy -32 ± 1 kcal/mol; activation energy 53 ± 1 kcal/mol
3. CS(=O)(O)=C[SiH2]N; reaction energy 33 ± 1 kcal/mol; activation energy 59 ± 1 kcal/mol  ([1,3] hydrogen shift)
4. CS1(=O)(O)C[SiH2]N1; reaction energy 59 ± 1 kcal/mol; activation energy 64 ± 1 kcal/mol
5. C=S(=O)(O)C[SiH2]N; reaction energy 49 ± 1 kcal/mol; activation energy 65 ± 1 kcal/mol  ([1,3] hydrogen shift)

---

**FCC[SiH2]c1ccc(Cl)cc1**
1. C=C[SiH2]c1ccc(Cl)cc1.F; reaction energy 14 ± 1 kcal/mol; activation energy 61 ± 1 kcal/mol  (loss of hydrogen fluoride)
2. F[C@H]1C[SiH2]C2=CCC(Cl)=C[C@@H]21; reaction energy 15 ± 1 kcal/mol; activation energy 97 ± 1 kcal/mol
3. FCC[Si@H]1C2=CCC(Cl)=C[C@@H]21; reaction energy 54 ± 1 kcal/mol; activation energy 106 ± 1 kcal/mol

---

**C[SiH2]c1ccc(C#N)cc1**
1. C[Si@H]1[C@H]2C=C(C#N)C=C[C@H]21; reaction energy 36 ± 1 kcal/mol; activation energy 95 ± 1 kcal/mol

---

**CSC[SiH2]C(C)(C)C**
1. CS[SiH](C)C(C)(C)C; reaction energy -27 ± 1 kcal/mol; activation energy 69 ± 1 kcal/mol
2. C=[SiH]C(C)(C)C.CS; reaction energy 42 ± 1 kcal/mol; activation energy 78 ± 1 kcal/mol  (loss of methanethiol)
3. C=S.C[SiH2]C(C)(C)C; reaction energy 24 ± 1 kcal/mol; activation energy 84 ± 1 kcal/mol
4. C[SiH](CS)C(C)(C)C; reaction energy -11 ± 1 kcal/mol; activation energy 97 ± 2 kcal/mol
5. CC1(C)C[SiH2]1.CSC; reaction energy 39 ± 1 kcal/mol; activation energy 98 ± 1 kcal/mol

---

**N#CC[SiH2]Cc1ccco1**
1. C1=C[SiH2]CC2(CC=CO2)N=1; reaction energy 41 ± 1 kcal/mol; activation energy 60 ± 1 kcal/mol
2. N#CC[Si@H]1C[C@@]12C=CCO2; reaction energy 37 ± 1 kcal/mol; activation energy 61 ± 1 kcal/mol
3. N#CC[SiH2]C=C=C/C=C\O; reaction energy 34 ± 1 kcal/mol; activation energy 84 ± 1 kcal/mol
4. N=C=C[SiH2]Cc1ccco1; reaction energy 21 ± 1 kcal/mol; activation energy 87 ± 1 kcal/mol

---

**CS(=O)[SiH2]CC(F)(F)F**
1. C=C(F)F.CS(=O)[SiH2]F; reaction energy 1 ± 1 kcal/mol; activation energy 32 ± 1 kcal/mol
2. C[S+](O)[SiH-]CC(F)(F)F; reaction energy 19 ± 1 kcal/mol; activation energy 35 ± 1 kcal/mol  ([1,3] hydrogen shift)
3. [CH2-][S+](O)[SiH2]CC(F)(F)F; reaction energy 22 ± 1 kcal/mol; activation energy 47 ± 1 kcal/mol  ([1,3] hydrogen shift)
4. CS(=O)[SiH2]C=C(F)F.F; reaction energy 28 ± 1 kcal/mol; activation energy 70 ± 1 kcal/mol  (loss of hydrogen fluoride)